Computed reactions, easiest found (gas phase, no zero-point energy; products apart; from a machine-learned potential, ±0.6 kcal/mol)

Reactant: C=CO/C(C=C)=C(\C)Cl
Product: C=COC1=CCC1(C)Cl
Barrier: 48.7 kcal/mol
Reaction energy: 6.0 kcal/mol

Reactant: C=CO/C(C=C)=C(\C)Cl
Product: C=C(Cl)C1=CCCCO1
Barrier: 60.5 kcal/mol
Reaction energy: -20.3 kcal/mol

Reactant: C=CO/C(C=C)=C(\C)Cl
Product: C#C.C=CC(=O)C(C)Cl
Barrier: 61.4 kcal/mol
Reaction energy: 23.2 kcal/mol

Reactant: C=CO/C(C=C)=C(\C)Cl
Product: C=C=O.CC=C=C(C)Cl
Barrier: 67.0 kcal/mol
Reaction energy: 20.1 kcal/mol

Reactant: C=CO/C(C=C)=C(\C)Cl
Product: C=CO/C(=C/C)C(=C)Cl
Barrier: 72.0 kcal/mol
Reaction energy: 4.3 kcal/mol